Lowest calculated barriers found (gas phase, no zero-point energy; products apart; closed-shell steps only; from a machine-learned potential, ±3 kJ/mol)

**CCC(=O)SCOC(C)=O**
* C=O.CCC(=S)OC(C)=O, energy change +146 kJ/mol   barrier 189 kJ/mol  (loss of formaldehyde)
* C=C(O)OCSC(=O)CC, energy change +107 kJ/mol   barrier 309 kJ/mol  ([1,3] hydrogen shift)
* C/C=C(\O)SCOC(C)=O, energy change +81 kJ/mol   barrier 314 kJ/mol  ([1,3] hydrogen shift)
* C=C=O.CCC(=O)SCO, energy change +149 kJ/mol   barrier 316 kJ/mol  (loss of ketene)
**CS(=O)CC(=O)SCc1ccco1**
* C[S+](O)/C=C(\[O-])SCc1ccco1, energy change +52 kJ/mol   barrier 177 kJ/mol  ([1,3] hydrogen shift)
* C[S+](O)/C=C(/[O-])SCc1ccco1, energy change +70 kJ/mol   barrier 188 kJ/mol  ([1,3] hydrogen shift)
* [CH2-][S+](O)CC(=O)SCc1ccco1, energy change +116 kJ/mol   barrier 212 kJ/mol  ([1,3] hydrogen shift)
* C=C1OC=CC1OC(=S)CS(C)=O, energy change +116 kJ/mol   barrier 215 kJ/mol  ([3,3] sigmatropic shift)
* C=C1C=CC(SC(=O)CS(C)=O)O1, energy change +55 kJ/mol   barrier 234 kJ/mol  ([1,5] shift of a group)
* C[S+]1C=C([O-])SCC2(CC=CO2)O1, energy change +106 kJ/mol   barrier 250 kJ/mol
* CS(=O)/C=C(\O)SCc1ccco1, energy change +42 kJ/mol   barrier 278 kJ/mol  ([1,3] hydrogen shift)
**CC(C)CC(=O)SCCCO**
* C=CCO.CC(C)CC(O)=S, energy change +124 kJ/mol   barrier 241 kJ/mol
* C=C(O)SCCCO.C=CC, energy change +199 kJ/mol   barrier 288 kJ/mol  (loss of propene)
* CC(C)C=C=O.OCCCS, energy change +155 kJ/mol   barrier 295 kJ/mol
* C=CCO.CC(C)CC(=O)S, energy change +115 kJ/mol   barrier 326 kJ/mol
* C=O.CCSC(=O)CC(C)C, energy change +79 kJ/mol   barrier 401 kJ/mol  (loss of formaldehyde)